Easiest computed reactions found for CC(C)C=O, by partner (gas phase, electronic energies; relative to separate molecules; closed-shell steps only; ±0.4 kcal/mol)

- acetic acid → CC(=O)OC(O)C(C)C (barrier 9.0 kcal/mol, reaction energy -13.6 kcal/mol)
- phenol → CC(C)[C@@H](O)[C@H]1C=CC=CC1=O (barrier 25.3 kcal/mol, reaction energy 2.4 kcal/mol)
- cyclopentadiene → CC(C)C(O)C1C=CC=C1 (barrier 30.0 kcal/mol, reaction energy -12.0 kcal/mol)
- methyl vinyl ether → COC(C)OC=C(C)C (barrier 32.9 kcal/mol, reaction energy -13.0 kcal/mol)
- silane → CC(C)CO[SiH3] (barrier 33.5 kcal/mol, reaction energy -41.2 kcal/mol)
- trimethylamine → COC(C(C)C)N(C)C (barrier 62.3 kcal/mol, reaction energy -5.0 kcal/mol)